Easiest reactions found, calculated (electronic energies, gas phase; reactants and products apart; closed-shell steps only)

product, barrier, reaction energy (kcal/mol)

From O=CCCCF
C=CCC=O.F	65 ± 1	+15 ± 1
C=CF.C=CO	67 ± 1	+34 ± 1
O/C=C/CCF	69 ± 1	+9 ± 1
FC1CCCO1	72 ± 1	-7 ± 1
O/C=C\CCF	73 ± 1	+7 ± 1
F.O=CC1CC1	80 ± 1	+17 ± 1
C=CCF.C=O	82 ± 1	+34 ± 1
O=C=CCCF.[H][H]	83 ± 1	+37 ± 1
CCCC(=O)F	86 ± 1	-20 ± 1
From CC(=O)O.CP(C)CC(=O)OO
CC(=O)OC(O)(CP(C)C)OO	20 ± 1	+6 ± 1
C=C(O)OC(O)(CP(C)C)OO	50 ± 1	+31 ± 1
CC(=O)OO.CC(=O)OP(C)C	69 ± 1	-6 ± 1
From CC(/C=C/N)SCCO
C[C@@H]1C[C@H](N)OCCS1	50 ± 1	-10 ± 1
C=CSC(C)/C=C/N.O	69 ± 1	+12 ± 1
C[C@@H](SCCO)[C@@H]1CN1	81 ± 1	+16 ± 1
C[C@@H]1SC[C@H](O)[C@H]1CN	100 ± 1	-19 ± 1
From C#CC(C=O)CCF
O=CC=C=CCCF	56 ± 1	-5 ± 1
FCCc1ccoc1	57 ± 1	-33 ± 1
C=C=CC=O.C=CF	59 ± 1	+20 ± 1
FCCC1=C=COC1	60 ± 1	+32 ± 1
C#C/C=C/O.C=CF	63 ± 1	+30 ± 1
C#CC(C=C)C=O.F	65 ± 1	+14 ± 1
C#C/C(=C/O)CCF	68 ± 1	+2 ± 1
From CCC(C=O)c1cccs1
CC/C(=C\O)c1cccs1	72 ± 1	+5 ± 1
C/C=C/c1cccs1.C=O	72 ± 1	+27 ± 1
CC/C(C=O)=C1/C=CCS1	95 ± 1	+8 ± 1
C=C=CC(=S)C(C=O)CC	107 ± 1	+44 ± 1
From C=P.O=C(CO)OO
C=[PH+][O-].O=C(O)CO	12 ± 1	-77 ± 1
O=C(COCP)OO	42 ± 1	-12 ± 1
From Cc1ccc(CC(C=O)[N+](=O)[O-])cc1
Cc1ccc(C[CH-][N+](=O)O)cc1.[C-]#[O+]	42 ± 1	+12 ± 1
Cc1ccc2c(c1)ON(O)C(C=O)C2	61 ± 1	+4 ± 1
Cc1ccc(CC(C=O)ON=O)cc1	63 ± 1	0 ± 1
Cc1ccc(CO/[N+]([O-])=C/C=O)cc1	69 ± 1	+18 ± 1
C=CC=O.Cc1ccc(ON=O)cc1	83 ± 2	+23 ± 1
From CC(C=O)[N+](=O)[O-]
C/C=[N+](\[O-])O.[C-]#[O+]	42 ± 1	+9 ± 1
C/C=[N+](/[O-])O.[C-]#[O+]	45 ± 1	+11 ± 1
C/C=[N+](\[O-])OC=O	46 ± 1	+7 ± 1
C/C=[N+](/[O-])OC=O	47 ± 1	+9 ± 1
C=CC=O.O=NO	49 ± 1	+15 ± 1
C/C(C=O)=[N+](\[O-])O	57 ± 1	+2 ± 1
From O=C1C[C@@H]2CC[C@H]12
C1=CCC1.C=C=O	49 ± 1	+28 ± 1
O=CCC1C=CC1	75 ± 1	+5 ± 1
O=C[C@@H]1[C@H]2CC[C@@H]12	76 ± 1	+7 ± 1
OC1=C[C@@H]2CC[C@H]12	81 ± 1	+14 ± 1
From OP(F)C1=NC=CSC1
C=C(/N=C\C=S)P(O)F	36 ± 1	+23 ± 1
OP(F)C1=NCC=[S+][CH-]1	50 ± 1	+25 ± 1
OP(F)C1=CSCC=N1	56 ± 1	-1 ± 1
C1=CSC=CN1.O=PF	66 ± 1	+17 ± 1
From Cl.Nc1ccc(CC(=O)OO)cc1
NC1(Cl)C=CC(CC(=O)OO)=CC1	31 ± 1	+15 ± 1
From C1=NCNCO1.C=NCC[SiH3]
[SiH3]C/C=N/CN1CNCOC1	35 ± 1	-12 ± 1
[SiH3]CCNCC1N=CNCO1	44 ± 1	-20 ± 1